Calculated reactions (electronic energies, gas phase; from a machine-learned potential, ±1.7 kJ/mol)

Start: C=C(C(C)=O)C(O)(O)CC
* C=C=C(C)O.CCC(=O)O, barrier 182 kJ/mol
* C=C(C(C)=O)C(=O)CC.O, barrier 185 kJ/mol  (loss of water)
* C=C.CC(=O)C(C)=C(O)O, barrier 219 kJ/mol  (loss of ethylene)
* CCC(O)(O)C1=C(C)OC1, barrier 230 kJ/mol  (ring closure (ring of 4))
* C=CC(C)=O.CCC(=O)O, barrier 322 kJ/mol
* C=C(C(C)=O)C(=O)O.CC, barrier 336 kJ/mol  (loss of ethane)

Start: C#CC(=C)C(C)=C=O
* C#CC1=C(C)C(=O)C1, barrier 115 kJ/mol  (ring closure (ring of 4))
* C=C=C=COC#CC, barrier 294 kJ/mol  ([3,3] sigmatropic shift)